Calculated barriers (electronic energies, gas phase; ±0.03 eV)

CS(=O)(=O)C(Cl)CCC[O-]

| product | barrier (eV) |
|---|---|
| CS(=O)([O-])=C(Cl)CCCO | 0.26 |
| CS(=O)(=O)C1CCCO1.[Cl-] | 0.49 |
| CS1(=O)([O-])OCCCC1Cl | 1.16 |
| CS(=O)(=O)/C=C/CCO.[Cl-] | 1.19 |
| COCCCC(Cl)S(=O)[O-] | 1.78 |
| CS(=O)(=O)C(Cl)C[CH-]CO | 1.93 |

C=CC(Cl)CCC[O-]

| product | barrier (eV) |
|---|---|
| [CH2-]/C=C(/Cl)CCCO | 0.23 |
| C=CC1CCCO1.[Cl-] | 0.28 |
| C=C=CCCCO.[Cl-] | 0.34 |
| C=C/C=C/CCO.[Cl-] | 0.52 |
| C1=CCOCCC1.[Cl-] | 0.57 |
| C=CC(Cl)C[CH-]CO | 1.83 |

CS(=O)C(Cl)CCC[O-]

| product | barrier (eV) |
|---|---|
| C/S([O-])=C(/Cl)CCCO | 0.26 |
| C/S([O-])=C(\Cl)CCCO | 0.50 |
| CS(=O)C1CCCO1.[Cl-] | 0.54 |
| CS(=O)/C=C/CCO.[Cl-] | 0.88 |
| CS(=O)C(Cl)C[CH-]CO | 2.07 |
| COCCCC=S=O.[Cl-] | 2.29 |

CC(C)(C)C(Cl)CCC[O-]

| product | barrier (eV) |
|---|---|
| CC(C)(C)C1CCCO1.[Cl-] | 0.41 |
| CC(C)(C)[C-](Cl)CCCO | 0.52 |
| CC(C)(C)C(Cl)C[CH-]CO | 1.99 |
| C.CC(C)=C(Cl)CCC[O-] | 2.46 |
| C=C.CC(C)(C)C(Cl)C[O-] | 3.64 |

C=C(C)C(Cl)CCC[O-]

| product | barrier (eV) |
|---|---|
| C=C(C)C1CCCO1.[Cl-] | 0.18 |
| [CH2-]/C(C)=C(/Cl)CCCO | 0.34 |
| C=C(C)/C=C/CCO.[Cl-] | 0.60 |
| C=C(C)OCCC[CH-]Cl | 1.71 |
| C=C(C)C(Cl)C[CH-]CO | 1.87 |

CC#CC(Cl)CCC[O-]

| product | barrier (eV) |
|---|---|
| C[C-]=C=C(Cl)CCCO | 0.22 |
| CC1=C=CCCCO1.[Cl-] | 0.39 |
| CC1=[C-]C(Cl)CCCO1 | 0.50 |
| CC#C/C=C/CCO.[Cl-] | 0.57 |
| C/[C-]=C1\OCCCC1Cl | 0.65 |
| CC#CC(Cl)C[CH-]CO | 1.82 |
| C=C.C=O.C[C-]=C=CCl | 2.38 |

N#Cc1ccc(C(Cl)CCC[O-])cc1

| product | barrier (eV) |
|---|---|
| N#Cc1ccc([C-](Cl)CCCO)cc1 | 0.30 |
| N#Cc1ccc(C2CCCO2)cc1.[Cl-] | 0.36 |
| N#Cc1ccc(C(Cl)C[CH-]CO)cc1 | 2.19 |
| C1COC1.N#Cc1ccc([CH-]Cl)cc1 | 2.29 |
| C=C.N#Cc1ccc(C(Cl)C[O-])cc1 | 3.93 |

COCC(Cl)CCC[O-]

| product | barrier (eV) |
|---|---|
| COCC1CCCO1.[Cl-] | 0.57 |
| COC[C-](Cl)CCCO | 0.67 |
| CO/C=C\CCCO.[Cl-] | 0.68 |
| COC/C=C/CCO.[Cl-] | 0.78 |
| COCC(Cl)C[CH-]CO | 2.07 |